Isomers by computed energy, kcal/mol (electronic energies, gas phase; best shapes found; machine-learned potential, ±0.7 kcal/mol)

isomer,energy
O=C1C=CC([O-])(OO)N1,0.0
NC(=O)/C=C\C1([O-])OO1,2.5
N=C([O-])/C=C\C(=O)OO,10.7